Calculated reactions, lowest barriers found (gas phase, electronic energies; reactants and products apart; closed-shell steps only; from a machine-learned potential)

# NCC(O)(CC[SiH3])ONS
  N=S.NCC(O)(O)CC[SiH3]   energy change -5.6 ± 2.1 kcal/mol, activation energy 38.6 ± 0.7 kcal/mol
  N=[SH]OC(O)(CN)CC[SiH3]   energy change -6.8 ± 0.7 kcal/mol, activation energy 41.0 ± 0.7 kcal/mol  ([1,2] shift of a group)
  NCC(=O)CC[SiH3].ONS   energy change 13.5 ± 0.7 kcal/mol, activation energy 43.1 ± 0.7 kcal/mol
  NCC1(ONS)CC[SiH2]O1.[H][H]   energy change -9.4 ± 0.7 kcal/mol, activation energy 44.7 ± 0.7 kcal/mol  (loss of hydrogen)
  NCC1(O)CC[SiH2]NO1.S   energy change -22.3 ± 0.7 kcal/mol, activation energy 49.2 ± 0.7 kcal/mol  (loss of hydrogen sulfide)
  N/C=C(\O)CC[SiH3].ONS   energy change 19.8 ± 0.7 kcal/mol, activation energy 68.2 ± 0.7 kcal/mol

---

# Cl.ClCC1CCC1
  CCCC(Cl)CCl   energy change -23.7 ± 0.5 kcal/mol, activation energy 57.6 ± 0.5 kcal/mol
  ClCCCCCCl   energy change -21.8 ± 0.5 kcal/mol, activation energy 61.5 ± 0.5 kcal/mol
  ClC[C@H]1CC[C@H]1Cl.[H][H]   energy change 16.5 ± 0.5 kcal/mol, activation energy 91.8 ± 0.6 kcal/mol

---

# CP[C@]1(N)NCS[C@@H]1Cl
  CPC1=NCSC1Cl.N   energy change 4.8 ± 0.6 kcal/mol, activation energy 51.8 ± 0.6 kcal/mol  (loss of ammonia)
  CPC(=N)C(Cl)SCN   energy change 9.9 ± 0.6 kcal/mol, activation energy 69.5 ± 0.6 kcal/mol

---

# CO.ClCC1CC1
  COCC1CC1.Cl   energy change 2.6 ± 0.5 kcal/mol, activation energy 44.0 ± 0.5 kcal/mol

---

# CCC(O)(F)COC
  CCC(=O)COC.F   energy change 11.7 ± 0.6 kcal/mol, activation energy 45.4 ± 0.6 kcal/mol  (loss of hydrogen fluoride)
  C/C=C(/O)COC.F   energy change 21.8 ± 0.6 kcal/mol, activation energy 53.9 ± 0.6 kcal/mol  (loss of hydrogen fluoride)
  CC/C(O)=C\OC.F   energy change 23.7 ± 0.6 kcal/mol, activation energy 57.0 ± 0.6 kcal/mol  (loss of hydrogen fluoride)
  CC/C(F)=C\OC.O   energy change 25.6 ± 0.6 kcal/mol, activation energy 81.7 ± 0.6 kcal/mol  (loss of water)
  C/C=C(\F)COC.O   energy change 24.5 ± 0.6 kcal/mol, activation energy 82.2 ± 0.6 kcal/mol  (loss of water)
  CC.COCC(=O)F   energy change 9.9 ± 0.6 kcal/mol, activation energy 89.6 ± 0.6 kcal/mol  (loss of ethane)
  CCC(=O)F.COC   energy change 8.3 ± 0.6 kcal/mol, activation energy 92.0 ± 0.6 kcal/mol
  COCC(C)(F)CO   energy change 8.7 ± 0.6 kcal/mol, activation energy 123.7 ± 0.6 kcal/mol

---

# NCCl.[N-]=[N+]=N
  C=N.Cl.[N-]=[N+]=N   energy change 20.9 ± 0.4 kcal/mol, activation energy 21.3 ± 0.4 kcal/mol  (loss of hydrogen chloride)
  N#N.[NH-][Cl+]CN   energy change 22.6 ± 0.4 kcal/mol, activation energy 42.8 ± 0.4 kcal/mol  (substitution at nitrogen)

---

# BC(N)CNC.S=C=CC(=S)Br
  CNCC1[BH2-]SC(Br)=CC(=S)[NH2+]1   energy change -52.8 ± 0.8 kcal/mol, activation energy 7.0 ± 0.8 kcal/mol  ([4+3] cycloaddition)
  BC(N)CNCC(=S)/C=C(\S)Br   energy change -21.0 ± 0.8 kcal/mol, activation energy 46.8 ± 0.8 kcal/mol  (addition)

---

# C=C(C[SiH2]OF)OCC
  C=C(C[SiH](O)F)OCC   energy change -143.9 ± 0.6 kcal/mol, activation energy 23.4 ± 0.6 kcal/mol
  C=C(CO[SiH2]F)OCC   energy change -118.0 ± 0.6 kcal/mol, activation energy 28.5 ± 0.6 kcal/mol